Loss of ethylene: 12 computed examples (gas phase, electronic energies; relative to separate molecules; closed-shell steps only; machine-learned potential)

barrier in kcal/mol
C=C[C@H](O)[C@](S)(C=C)NC | C=C.C=CC(O)C(=S)NC | 51.8 ± 2.1
CC1(C)[C@@]2(C)CCO[C@@]12O | C=C.CC(C)=C(C)C(=O)O | 53.4 ± 2.1
CCSC(=O)CBr | C=C.OC(=S)CBr | 53.9 ± 0.5
C=C=C=NC(C)CC | C=C.C=C=C/N=C/C | 55.3 ± 0.6
CCC1C=CC=C1F | C=C.FC1=CCC=C1 | 56.2 ± 0.6
BOC(C#CN)CC | BOC=C=CN.C=C | 58.6 ± 0.6
CCSCCO.OC1=CSBO1 | C=C.O=C1CSBO1.OCCS | 63.1 ± 0.8
CCC(/C=C/OC)CC | C=C.CC/C=C/COC | 64.0 ± 0.4
C=CC(O)(OC)N(C)N | C=C.COC(=O)N(C)N | 66.9 ± 0.7
C=C(F)C(C)(OCC)C(C)=O | C=C.C=C(F)C(C)(O)C(C)=O | 69.3 ± 0.8
CCSC(=O)CBr | C=C.O=C(S)CBr | 75.1 ± 0.5
C=CC1COC(=C)CC1=O | C=C.C=C1CC(=O)C=CO1 | 81.2 ± 2.0